Retro-[4+2] cycloaddition, calculated (electronic energies, gas phase; products apart; closed-shell steps only; from a machine-learned potential)

(barrier, reaction energy; kcal/mol)
C[C@H]1N=C=C[C@@](C)(Cl)O1 → C#C/N=C/C.CC(=O)Cl: 27 ± 1, -2 ± 1
O=C1C=CNCO1 → C=O.N=CC=C=O: 50 ± 1, 46 ± 1
CC(C)CC1C=C=CCN1 → C#C/C=C/CC(C)C.C=N: 34 ± 1, 10 ± 1
C[C@H]1N=C=C[C@@](C)(Cl)O1 → C/C(Cl)=C/C#N.CC=O: 13 ± 1, -31 ± 1
CC1=CN(C)CSS1 → C/N=C/C(C)=S.C=S: 47 ± 1, 39 ± 1
CN1C=C(N)CC(=O)O1 → C=C(N)/C=N/C.O=C=O: 7 ± 1, -42 ± 1
OCC1=C=C(F)C(Cl)CN1 → C=N.OCC#C/C(F)=C\Cl: 47 ± 1, 29 ± 1
BC1=C=C(C)N(C)OC1F → BC#C/C(C)=N\C.O=CF: 13 ± 1, -46 ± 1
CCC1=C(N)CPCO1 → C=C(N)C(=O)CC.C=P: 32 ± 1, 20 ± 1
CC(C)CC1C=COOC1 → C=O.CC(C)C/C=C/C=O: 18 ± 2, -37 ± 1
C[C@H]1N=C=C[C@@](C)(Cl)O1 → C/C(Cl)=C\C#N.CC=O: 14 ± 1, -32 ± 1
C=C=CC1=NCCCS1 → C=C.C=C=CC(=S)N=C: 55 ± 1, 44 ± 1